Calculated reaction path (electronic energies, gas phase; from a machine-learned potential, ±0.6 kcal/mol)

CCCOC#CC(C)CC → C=C.CC=C=COCCC (loss of ethylene)

26
reactant, positions in Å
C 1.432 -2.931 -2.193
C 0.524 -2.369 -1.107
C 1.181 -2.483 0.250
O 0.327 -2.009 1.312
C 0.112 -0.719 1.278
C -0.103 0.467 1.277
C -0.368 1.911 1.242
C 0.935 2.692 1.081
C -1.363 2.271 0.134
C -2.710 1.585 0.290
H 2.375 -2.387 -2.236
H 1.660 -3.981 -2.008
H 0.961 -2.859 -3.171
H -0.424 -2.907 -1.085
H 0.298 -1.321 -1.304
H 1.379 -3.521 0.506
H 2.118 -1.922 0.282
H -0.821 2.187 2.199
H 1.417 2.425 0.141
H 1.625 2.468 1.892
H 0.739 3.764 1.075
H -0.917 2.008 -0.829
H -1.495 3.356 0.137
H -2.594 0.501 0.270
H -3.176 1.853 1.238
H -3.391 1.870 -0.511

26
transition state, 58.4 kcal/mol above the reactant
C 0.915 -2.806 -2.155
C -0.003 -2.189 -1.109
C 0.561 -2.360 0.286
O -0.272 -1.766 1.290
C -0.293 -0.424 1.220
C 0.430 0.584 1.554
C 0.347 1.958 1.451
C 1.352 2.695 0.592
C -1.394 2.313 0.492
C -2.181 1.189 0.205
H 1.895 -2.328 -2.143
H 1.060 -3.871 -1.974
H 0.501 -2.690 -3.155
H -0.993 -2.648 -1.146
H -0.133 -1.124 -1.309
H 0.620 -3.414 0.554
H 1.560 -1.921 0.357
H 0.126 2.469 2.385
H 1.485 2.188 -0.362
H 2.320 2.741 1.091
H 1.024 3.717 0.405
H -0.916 2.799 -0.348
H -1.749 2.989 1.258
H -1.283 0.079 0.695
H -3.028 0.951 0.834
H -2.230 0.817 -0.810

26
product, 18.2 kcal/mol relative to the reactant
C 2.602 -2.585 -0.801
C 1.148 -2.187 -0.591
C 0.795 -2.183 0.884
O -0.564 -1.833 1.119
C -0.835 -0.497 1.084
C 0.027 0.477 0.905
C 0.833 1.478 0.648
C 1.095 2.018 -0.730
C -2.900 2.366 0.265
C -4.131 2.282 -0.232
H 3.275 -1.878 -0.316
H 2.801 -3.574 -0.384
H 2.854 -2.613 -1.859
H 0.484 -2.881 -1.105
H 0.967 -1.195 -1.008
H 0.910 -3.183 1.302
H 1.447 -1.499 1.434
H 1.356 1.961 1.468
H 0.533 1.463 -1.478
H 2.157 1.955 -0.972
H 0.811 3.069 -0.789
H -2.027 2.221 -0.356
H -2.724 2.575 1.311
H -1.886 -0.299 1.248
H -5.004 2.422 0.389
H -4.301 2.070 -1.278

Changing bonds at start, saddle and product (Å; atoms numbered as listed): C7–C9 1.53, 2.02, 3.86; C10–H24 1.09, 1.51, 3.73; C5–H24 3.14, 1.23, 1.08


C[N+](C)=C=CC(C)(C)C → [CH2+]C(C)(C)C[C]N(C)C ([1,3] hydrogen shift)

25
reactant, positions in Å
C -0.206 -0.214 -1.059
C -0.735 0.728 -0.348
N -1.219 1.636 0.368
C -2.445 1.432 1.164
C -0.585 2.966 0.469
H -0.519 -0.296 -2.096
H -2.817 0.430 0.991
H -2.195 1.576 2.212
H -3.178 2.172 0.854
H -1.312 3.714 0.166
H 0.283 2.992 -0.177
H -0.299 3.127 1.505
C 1.116 -0.928 0.946
C 0.822 -1.199 -0.525
C 0.246 -2.604 -0.708
C 2.089 -1.030 -1.365
H 0.218 -1.036 1.558
H 1.531 0.071 1.093
H 1.848 -1.645 1.310
H -0.654 -2.746 -0.112
H 0.008 -2.801 -1.752
H 0.986 -3.336 -0.387
H 2.509 -0.031 -1.255
H 2.833 -1.752 -1.034
H 1.890 -1.211 -2.422

25
transition state, 66.3 kcal/mol above the reactant
C -0.261 -0.235 -1.154
C -1.245 0.436 -0.273
N -0.996 1.495 0.415
C -2.076 2.055 1.241
C 0.252 2.268 0.492
H -0.701 -0.676 -2.040
H -2.931 1.394 1.181
H -1.726 2.137 2.267
H -2.328 3.045 0.865
H 0.006 3.323 0.415
H 0.925 2.004 -0.316
H 0.734 2.087 1.451
C 0.666 -1.289 1.045
C 0.631 -1.356 -0.469
C 0.291 -2.735 -0.999
C 1.658 -0.615 -1.182
H -0.309 -1.542 1.456
H 0.956 -0.305 1.410
H 1.389 -2.013 1.416
H -0.703 -3.029 -0.669
H 0.319 -2.764 -2.087
H 1.006 -3.461 -0.616
H 0.470 0.550 -1.587
H 2.254 0.130 -0.670
H 1.932 -0.884 -2.195

25
product, 64.2 kcal/mol relative to the reactant
C -0.278 -0.146 -1.246
C -1.245 0.438 -0.321
N -1.154 1.381 0.526
C -2.355 1.818 1.260
C 0.066 2.154 0.819
H -0.776 -0.706 -2.030
H -3.189 1.187 0.975
H -2.156 1.732 2.325
H -2.555 2.857 1.005
H -0.170 3.206 0.683
H 0.863 1.860 0.145
H 0.357 1.975 1.851
C 0.975 -1.048 0.890
C 0.803 -1.181 -0.616
C 0.348 -2.590 -0.981
C 1.948 -0.709 -1.383
H 0.033 -1.217 1.414
H 1.379 -0.082 1.182
H 1.677 -1.807 1.229
H -0.615 -2.815 -0.524
H 0.257 -2.708 -2.060
H 1.074 -3.316 -0.618
H 0.228 0.706 -1.740
H 2.606 0.052 -0.984
H 2.089 -1.024 -2.408

Changing bonds at start, saddle and product (Å; atoms numbered as listed): C16–H23 1.09, 1.71, 2.26; C1–H23 2.73, 1.16, 1.11